C=CC with 10 partners: lowest computed barriers found (gas phase, electronic energies; reactants and products apart; closed-shell steps only)

- dimethylborane → CCCB(C)C (barrier 0.2 ± 0.4 kcal/mol, reaction energy -32.5 ± 0.4 kcal/mol)
- ozone → CC1COOO1 (barrier 3.6 ± 1.5 kcal/mol, reaction energy -57.1 ± 1.8 kcal/mol)
- performic acid → CC1CO1.O=CO (barrier 17.2 ± 0.3 kcal/mol, reaction energy -49.8 ± 0.3 kcal/mol)
- cyclopentadiene → C[C@H]1C[C@@H]2C=C[C@H]1C2 (barrier 20.7 ± 0.3 kcal/mol, reaction energy -27.2 ± 0.3 kcal/mol)
- furan → C[C@H]1C[C@@H]2C=C[C@H]1O2 (barrier 25.3 ± 0.3 kcal/mol, reaction energy -12.8 ± 0.3 kcal/mol)
- pyrrole → C[C@H]1C[C@H]2C=C[C@@H]1N2 (barrier 30.1 ± 0.6 kcal/mol, reaction energy -4.2 ± 0.6 kcal/mol)
- pyridine → C[C@H]1C[C@H]2C=C[C@@H]1C=N2 (barrier 30.2 ± 0.7 kcal/mol, reaction energy -5.2 ± 0.7 kcal/mol)
- hydrogen chloride → CC(C)Cl (barrier 35.2 ± 0.3 kcal/mol, reaction energy -21.6 ± 0.3 kcal/mol)
- ethanol → CCOC(C)C (barrier 50.5 ± 0.2 kcal/mol, reaction energy -19.0 ± 0.2 kcal/mol)
- ammonia → CC(C)N (barrier 56.2 ± 0.3 kcal/mol, reaction energy -17.0 ± 0.3 kcal/mol)